Easiest reactions found, calculated (gas phase, electronic energies; reactants and products apart; machine-learned potential, ±3 kJ/mol)

Start: C=C(O)P(C)Cl.O=CCC(O)O
* C=C(OC(O)CC(O)O)P(C)Cl, barrier 140 kJ/mol, reaction energy -37 kJ/mol  (addition)
* CP(Cl)C(O)(C=O)CCC(O)O, barrier 278 kJ/mol, reaction energy -91 kJ/mol

* * *

Start: C=C(O)/N=C/CCC(C)Cl
* C[C@@H](Cl)CC[C@H]1CC(O)=N1, barrier 144 kJ/mol, reaction energy -13 kJ/mol  (ring closure (ring of 4))
* CC(=O)/N=C/CCC(C)Cl, barrier 231 kJ/mol, reaction energy -61 kJ/mol  ([1,3] hydrogen shift)
* C/C(O)=N\[C@@H]1C[C@@H]1[C@H](C)Cl, barrier 237 kJ/mol, reaction energy -6 kJ/mol
* C/C(O)=N\C=C\CC(C)Cl, barrier 241 kJ/mol, reaction energy -42 kJ/mol  ([1,5] hydrogen shift)
* C=CCC/C=N/C(=C)O.Cl, barrier 248 kJ/mol, reaction energy +91 kJ/mol  (loss of hydrogen chloride)
* CC(Cl)CCCN1CC1=O, barrier 278 kJ/mol, reaction energy +67 kJ/mol
* C=C(O)N/C=C\CC(C)Cl, barrier 300 kJ/mol, reaction energy +12 kJ/mol  ([1,3] hydrogen shift)